Computed activation energies (gas phase, electronic energies; from a machine-learned potential, ±0.6 kcal/mol)

product, barrier (kcal/mol)

Start: CC[C@]1(S)CS[C@H]1O
CCC(S)(C=O)CS	41.2
C=C(S)CC.OC=S	60.0  (retro-[2+2] cycloaddition)
CCC(=S)C(O)SC	80.5
CCC(S)CSC=O	82.3